Computed reactions and their energies (electronic energies, gas phase; relative to separate molecules; products apart, ions in contact; closed-shell steps only)

Start: CSC1=C(O)CC1
- C=C(O)C(=C)SC: ΔE = -22 ± 2 kJ/mol
- C.O=C1CCC1=S: ΔE = 36 ± 2 kJ/mol
- CSC1CCC1=O: ΔE = -45 ± 2 kJ/mol
- CCC(=C=O)SC: ΔE = -42 ± 2 kJ/mol

---

Start: CNCP(CO)N[SiH3]
- CNCP(N)CO[SiH3]: ΔE = -31 ± 2 kJ/mol
- CNC[PH]1(N[SiH3])CO1: ΔE = 99 ± 2 kJ/mol
- CNC/P=C\O.N[SiH3]: ΔE = 88 ± 2 kJ/mol
- CNC/P=N/[SiH3].CO: ΔE = 116 ± 2 kJ/mol
- C=O.CNCPN[SiH3]: ΔE = 101 ± 2 kJ/mol

---

Start: NC1=CNOC1.O/C(F)=C\OP
- N[C@@]1([C@H](OP)C(=O)F)CNOC1: ΔE = -195 ± 4 kJ/mol
- N[C@@]1([C@](O)(F)COP)C=NOC1: ΔE = -192 ± 4 kJ/mol

---

Start: CC(C=N)NN.NNC(N)=C=O
- C[C@@H](NN)[C@@H](N)C(=O)C(=N)NN: ΔE = -204 ± 4 kJ/mol

---

Start: C=C=C=C(N)O.CN(S)C1CO1
- CC(=C=C(N)O)SN(C)C1CO1: ΔE = -136 ± 4 kJ/mol
- CC#CC(=N)O.C[NH+]([S-])C1CO1: ΔE = -33 ± 4 kJ/mol
- CN(S)[C@@]1(CC#C[C@H](N)O)CO1: ΔE = -106 ± 4 kJ/mol

---

Start: O=C(Cl)/C=C(\S)Cl
- O/C(Cl)=C\C(=S)Cl: ΔE = 15 ± 2 kJ/mol
- Cl.O=C=CC(=S)Cl: ΔE = 78 ± 2 kJ/mol
- Cl.O=C=C=C(S)Cl: ΔE = 162 ± 2 kJ/mol
- Cl.O=C(Cl)C=C=S: ΔE = 68 ± 2 kJ/mol
- O=C(Cl)CC(=S)Cl: ΔE = 2 ± 2 kJ/mol
- OC(Cl)=C=C(S)Cl: ΔE = 163 ± 2 kJ/mol
- Cl.O=C(Cl)C#CS: ΔE = 154 ± 2 kJ/mol

---

Start: CC(C)(Br)CF
- CC(C)(F)CBr: ΔE = -11 ± 2 kJ/mol
- Br.C=C(C)CF: ΔE = 100 ± 2 kJ/mol
- Br.CC(C)=CF: ΔE = 90 ± 2 kJ/mol
- CC(CF)CBr: ΔE = 13 ± 2 kJ/mol
- CC(C)C(F)Br: ΔE = 8 ± 2 kJ/mol
- C=C(C)Br.CF: ΔE = 124 ± 2 kJ/mol

---

Start: SCC1=C(Cl)COB1
- C=C=C(Cl)COBS: ΔE = 87 ± 2 kJ/mol
- SCC1=[BH-][O+]=CC1Cl: ΔE = 202 ± 2 kJ/mol
- Cl[C@@H]1COB[C@]12CS2: ΔE = 6 ± 2 kJ/mol
- C=S.ClC1=CBOC1: ΔE = 121 ± 2 kJ/mol
- C=C1BOC=C1Cl.S: ΔE = 102 ± 2 kJ/mol
- SCC1=C(Cl)C=[O+][BH2-]1: ΔE = 123 ± 2 kJ/mol
- C/C(Cl)=C(\B=O)CS: ΔE = -48 ± 2 kJ/mol

---

Start: C/N=C\CC(Br)(COC)NC
- C/N=C\C/C(COC)=[NH+]\C.[Br-]: ΔE = 13 ± 4 kJ/mol
- C/N=C\C/C(COC)=[NH+]/C.[Br-]: ΔE = 19 ± 4 kJ/mol
- Br.C/N=C\C/C(=C\OC)NC: ΔE = 83 ± 4 kJ/mol
- C/N=C\CC(CBr)(NC)OC: ΔE = 8 ± 3 kJ/mol
- C/N=C(\COC)CC(Br)NC: ΔE = -21 ± 3 kJ/mol
- CN[C]CC(Br)(COC)NC: ΔE = 114 ± 3 kJ/mol

---

Start: CC1CC(N)=C1N1CO1
- CC1CC(=N)/C1=N\CO: ΔE = -210 ± 3 kJ/mol
- C=C(N)/C(=C/C)N1CO1: ΔE = -13 ± 3 kJ/mol

---

Start: O=c1occoc1=O.S=NC1CN1
- O=C1OC=COC1(O)N([S-])C1=[NH+]C1: ΔE = -13 ± 9 kJ/mol
- O=C1OCC(S/N=C2/CN2)OC1=O: ΔE = -133 ± 9 kJ/mol
- O=C1OC=COC1OS/N=C1/CN1: ΔE = -7 ± 9 kJ/mol

---

Start: C=CCBC.CSC1(O)CC1
- C=CCB(C)CCC(O)SC: ΔE = -166 ± 3 kJ/mol
- CBCC(C)OC1(SC)CC1: ΔE = -76 ± 3 kJ/mol
- CBCCCOC1(SC)CC1: ΔE = -64 ± 3 kJ/mol